Easiest reactions found, calculated (gas phase, electronic energies; products apart; ±0.5 kcal/mol)

Reactant: CONC(Cl)C=N
Product: CO/N=C\C=N.Cl
Barrier: 31.1 kcal/mol
Reaction energy: +4.0 kcal/mol

Reactant: CONC(Cl)C=N
Product: CO.N=CC(=N)Cl
Barrier: 55.5 kcal/mol
Reaction energy: -25.0 kcal/mol

Reactant: CONC(Cl)C=N
Product: CON/C(Cl)=C\N
Barrier: 64.4 kcal/mol
Reaction energy: -0.3 kcal/mol